Addition: 6 computed examples (gas phase, electronic energies; relative to separate molecules; ±0.7 kcal/mol)

(barrier; kcal/mol)
C=C=C(F)CC.CC(=O)CO>>C=C(CO)OC/C=C(\F)CC  41
C1SC2=C1[SiH2]2.[SiH3]C(S)CS>>[SiH3][C@H](S)CS[C@@]12[SiH2][C@@H]1CS2  39
C=CO.COOCc1ccco1>>COOC[C@H]1OC=C[C@@H]1CC=O  37
C=C=O.CC1N=CN=N1>>C=C(O)n1cnc(C)n1  33
C/C=C/NCC.F/C(Br)=C\S>>CC/N=C/[C@H](C)[C@H](S)[C@@H](F)Br  31
C=C1NCPS1.C=C=C=CF>>C#C/C(=C/F)C1(C)NCPS1  34